Dissociation: 6 computed examples (gas phase, electronic energies; products in contact)

(reaction energy, barrier; kcal/mol)
NC1(Cl)CN=CN1>>NC1=[NH+]C=NC1.[Cl-]  -9.3 ± 0.5  10.4 ± 0.5
C/N=C/C(N)(O)OC=S>>C/N=C/C(=[NH2+])O.O=C[S-]  0.5 ± 0.7  3.0 ± 0.6
FC1(NP)CNN1Cl>>FC1(NP)C[NH+]=N1.[Cl-]  4.1 ± 0.6  11.0 ± 0.6
C=C/C(NC)=C(/C)C(C)(N)Cl>>C=C/C(NC)=C(/C)C(C)=[NH2+].[Cl-]  -0.9 ± 0.8  14.6 ± 0.8
N=C([O-])CC=O>>C=C[O-].N=C=O  30.9 ± 0.4  31.7 ± 0.4
CC1=C=NCN1S>>CC1=NC[N+]#C1.[SH-]  8.0 ± 2.1  10.9 ± 2.1